Loss of hydrogen fluoride: 12 computed examples (electronic energies, gas phase; relative to separate molecules; products apart, ions in contact; closed-shell steps only; ±0.03 eV)

barrier, reaction energy in eV
CCC(=C=N)C(N)(F)S | CCC(=C=N)C(N)=S.F | 1.24 | -0.26
O=C(F)C[C@@]1(Cl)C[C@H](O)S1 | F.O=C=C[C@@]1(Cl)C[C@H](O)S1 | 2.77 | 1.43
C[C@@H](N)[C@@H](C)CF | C=C(C)C(C)N.F | 2.70 | 0.48
C=CC(C)C(C)(C)F | C=CC(C)C(=C)C.F | 2.47 | 0.76
C/C=C(C)/C(CC)=N\C(O)F | C/C=C(C)/C(CC)=N\C=O.F | 1.57 | 0.35
C[CH+]CCOC(F)(F)F | C/C=C/C[O+]=C(F)F.F | 0.67 | -0.09
CC(=O)C(=O)C(C)(F)CC=O | CC(=O)C(=O)/C(C)=C\C=O.F | 2.50 | 0.50
C[C@@H]1C[C@H](Cl)[C@H]1F | CC1C=C(Cl)C1.F | 3.02 | 0.80
CC(=O)C(=O)C(C)(F)CC=O | C=C(CC=O)C(=O)C(C)=O.F | 2.76 | 0.57
C=C(C)C(C)(F)C(=C)N | CC1=C(C)C(N)=CC1.F | 2.91 | -0.34
FC1=CNCN1.OCCC(O)F | F.FC1C=NCN1.O=CCCO | 1.22 | -0.21
CC(=C=CCN)C(C)F | C/C=C(\C)C#CCN.F | 2.83 | 0.52